[R]C=CO with hydroxylamine (addition): computed barriers for 6 substituents R (gas phase, electronic energies; relative to separate molecules; closed-shell steps only; lowest routes found; ±3 kJ/mol)

R = chloro: NO.O/C=C/Cl → NOC(Cl)CO

R,barrier / kJ/mol,reaction energy / kJ/mol
acetamido,212,-83
tert-butyl,243,-62
mercapto,247,-58
acetoxy,247,-96
chloro,256,-85
methoxymethyl,260,-62